Computed reactions and their energies (gas phase, no zero-point energy; reactants and products apart; closed-shell steps only; ±0.6 kcal/mol)

C#COC(O)O.C/N=C(/O)C=S
→ CN1C=C(OC(O)O)SC=C1O: ΔE = -54 kcal/mol  ([4+2] cycloaddition)
→ C=NC(O)(C=S)C(=C)OC(O)O: ΔE = -41 kcal/mol  (addition)
C=C(N)/N=C(\C)ONCC
→ CCNOC1(C)CC(N)=N1: ΔE = 4 kcal/mol  (ring closure (ring of 4))
→ C=C(N)NC(C)=O.CC=N: ΔE = -35 kcal/mol
→ C=C(/N=C(\C)N)ONCC: ΔE = 3 kcal/mol  ([1,5] hydrogen shift)
→ C=C(N)/N=C(\C)O.CC=N: ΔE = -24 kcal/mol
→ C=C([NH-])/[NH+]=C(\C)ONCC: ΔE = 41 kcal/mol  ([1,3] hydrogen shift)
C=C1CCC1.O=C1SSC1=O
→ O=C1SSC1(O)CC1=CCC1: ΔE = -12 kcal/mol  (addition)
→ O=C1SSCC2(CCC2)C1=O: ΔE = -29 kcal/mol
→ C=C1CCC1C(=O)C(=O)SS: ΔE = -15 kcal/mol
CC(C)C(C)(C)C=C=S
→ CC(C)[C@@]1(C)C[C@H]1C=S: ΔE = 2 kcal/mol
→ C#CS.CC(C)=C(C)C: ΔE = 39 kcal/mol
→ CC1CC(S)=CC1(C)C: ΔE = -20 kcal/mol
→ C#CS.C=C(C)C(C)C: ΔE = 40 kcal/mol
→ C=C(C)C(C)C.C=C=S: ΔE = 24 kcal/mol
→ CC(=S)[C@@H]1[C@H](C)C1(C)C: ΔE = 2 kcal/mol
→ CC(C)=C=C=S.CCC: ΔE = 28 kcal/mol
CN1C=NC[C@@H](O)[C@@H]1Cl
→ CN1C=NCC(O)=C1.Cl: ΔE = 20 kcal/mol  (loss of hydrogen chloride)
→ CN1C=[NH+]C[C@@H]([O-])[C@@H]1Cl: ΔE = 33 kcal/mol  ([1,4] hydrogen shift)
→ CN1C=NC=CC1Cl.O: ΔE = 7 kcal/mol  (loss of water)
→ CN1C=NCC=C1Cl.O: ΔE = 18 kcal/mol  (loss of water)
→ CCl.OC1C=NC=NC1: ΔE = 27 kcal/mol  (loss of chloromethane)
→ CN(/C=N\CC=O)CCl: ΔE = 21 kcal/mol
→ C/N=C\N(C)C(Cl)C=O: ΔE = 24 kcal/mol
O=C1OC2=C1CN=N2
→ O=C1OC2=NNC=C12: ΔE = -30 kcal/mol  ([1,5] hydrogen shift)
→ O=C1OC2=NN=CC12: ΔE = -15 kcal/mol  ([1,5] hydrogen shift)